Easiest reactions found, calculated (gas phase, no zero-point energy; closed-shell steps only; machine-learned potential, ±0.6 kcal/mol)

product, reaction energy, barrier (kcal/mol)

From SCN1CNN/C1=N\S
[S-]C[NH+]1CNN/C1=N\S	+32.8	41.8  ([1,3] hydrogen shift)
C=NN/C(=N\S)NCS	+4.8	59.6